Lowest calculated barriers found (electronic energies, gas phase; products apart; machine-learned potential)

From CS(=O)(=O)CN=[N+]=[N-]
* CS(=O)(=O)C=N.N#N, ΔE = -2.07 ± 0.02 eV   Ea = 1.70 ± 0.09 eV
* C=S(=O)(O)CN=[N+]=[N-], ΔE = 2.02 ± 0.02 eV   Ea = 2.85 ± 0.02 eV
* CS(=O)(O)=CN=[N+]=[N-], ΔE = 2.15 ± 0.02 eV   Ea = 2.92 ± 0.02 eV
* CS(=O)(=O)/C=N\N=N, ΔE = 0.97 ± 0.02 eV   Ea = 2.95 ± 0.02 eV
From [N-]=[N+]=NCBr
* C=N/N=N\Br, ΔE = 1.02 ± 0.02 eV   Ea = 1.46 ± 0.02 eV
* N#N.N=CBr, ΔE = -2.34 ± 0.02 eV   Ea = 1.51 ± 0.09 eV
* Br.C#N.N#N, ΔE = -2.08 ± 0.02 eV   Ea = 1.68 ± 0.02 eV
* N=N/N=C/Br, ΔE = 0.61 ± 0.02 eV   Ea = 2.70 ± 0.02 eV
From CP(C)CN=[N+]=[N-]
* CP1(C)=NN=NC1, ΔE = -0.01 ± 0.02 eV   Ea = 1.09 ± 0.02 eV
* C=NP(C)C.N#N, ΔE = -2.27 ± 0.02 eV   Ea = 1.65 ± 0.02 eV
* C=N/N=N\P(C)C, ΔE = 0.48 ± 0.02 eV   Ea = 2.36 ± 0.02 eV
* CP(C)/C=N/N=N, ΔE = 0.44 ± 0.02 eV   Ea = 2.53 ± 0.02 eV
From [N-]=[N+]=NCC(F)F
* N#N.N=CC(F)F, ΔE = -2.12 ± 0.02 eV   Ea = 1.78 ± 0.09 eV
* C=C(F)F.[N-]=[N+]=N, ΔE = 0.94 ± 0.02 eV   Ea = 2.68 ± 0.02 eV
* N=N/N=C/C(F)F, ΔE = 0.68 ± 0.02 eV   Ea = 2.78 ± 0.02 eV
* N=N/N=C\C(F)F, ΔE = 0.79 ± 0.02 eV   Ea = 2.97 ± 0.02 eV
* F.[N-]=[N+]=N/C=C/F, ΔE = 0.93 ± 0.02 eV   Ea = 3.19 ± 0.02 eV
* [N-]=[N+]=NC(F)CF, ΔE = 0.25 ± 0.02 eV   Ea = 3.61 ± 0.02 eV
From C#CCN=[N+]=[N-]
* C=C=CN=[N+]=[N-], ΔE = -0.15 ± 0.02 eV   Ea = 1.17 ± 0.02 eV
* C#CC=N.N#N, ΔE = -2.29 ± 0.02 eV   Ea = 1.80 ± 0.09 eV
* [N-]=[N+]=NC1=CC1, ΔE = 0.68 ± 0.02 eV   Ea = 2.59 ± 0.02 eV
* C#C/C=N\N=N, ΔE = 0.54 ± 0.03 eV   Ea = 2.75 ± 0.02 eV
From [N-]=[N+]=NCc1ccc([N+](=O)[O-])cc1
* N#N.N=Cc1ccc([N+](=O)[O-])cc1, ΔE = -2.39 ± 0.04 eV   Ea = 1.71 ± 0.10 eV
* C=Nc1ccc([N+](=O)[O-])cc1.N#N, ΔE = -2.00 ± 0.04 eV   Ea = 1.77 ± 0.10 eV
* [N-]=[N+]=NCc1ccc(ON=O)cc1, ΔE = 0.06 ± 0.04 eV   Ea = 2.80 ± 0.04 eV
From [N-]=[N+]=NCc1ccncc1
* N#N.N=Cc1ccncc1, ΔE = -2.29 ± 0.03 eV   Ea = 1.72 ± 0.09 eV
* C=C1C=CN=CC1N=[N+]=[N-], ΔE = 1.29 ± 0.03 eV   Ea = 1.81 ± 0.03 eV
* N=N/N=C\c1ccncc1, ΔE = 0.55 ± 0.03 eV   Ea = 2.77 ± 0.03 eV
* c1cc2c(cn1)NN=NC2, ΔE = -0.32 ± 0.03 eV   Ea = 2.88 ± 0.03 eV
From [N-]=[N+]=NCN
* C=N.[N-]=[N+]=N, ΔE = 0.87 ± 0.02 eV   Ea = 1.34 ± 0.02 eV
* N#N.N=CN, ΔE = -2.64 ± 0.02 eV   Ea = 1.68 ± 0.02 eV
* C1[N-][NH2+]1.N#N, ΔE = 0.80 ± 0.02 eV   Ea = 1.71 ± 0.02 eV
* N=N/N=C/N, ΔE = 0.00 ± 0.02 eV   Ea = 2.11 ± 0.02 eV
* C=N/N=N\N, ΔE = 0.96 ± 0.02 eV   Ea = 2.37 ± 0.02 eV